Calculated reactions, lowest barriers found (gas phase, electronic energies; reactants and products apart; closed-shell steps only)

Reactant: BC1N=C=C(C)C(=O)C1=C
Product: C=C1BC=NC=C(C)C1=O
Barrier: 30.9 ± 0.8 kcal/mol
Reaction energy: -39.6 ± 0.7 kcal/mol

Reactant: BC1N=C=C(C)C(=O)C1=C
Product: C=C1C2=C(C)C=NC1BO2
Barrier: 61.6 ± 0.8 kcal/mol
Reaction energy: -23.7 ± 0.7 kcal/mol

Reactant: BC1N=C=C(C)C(=O)C1=C
Product: C=C1C#[N+][C@H]2[BH2-][C@@]2(C)C1=O
Barrier: 77.6 ± 0.8 kcal/mol
Reaction energy: 7.5 ± 0.7 kcal/mol

Reactant: CSC(S)=C=CC(=O)O
Product: C[SH+]C([S-])=C=CC(=O)O
Barrier: 38.5 ± 0.6 kcal/mol
Reaction energy: 33.7 ± 0.6 kcal/mol

Reactant: CSC(S)=C=CC(=O)O
Product: CSC(=S)/C=C/C(=O)O
Barrier: 39.1 ± 0.6 kcal/mol
Reaction energy: -24.6 ± 0.6 kcal/mol

Reactant: CSC(S)=C=CC(=O)O
Product: C=S.O=C(O)CC#CS
Barrier: 49.4 ± 0.6 kcal/mol
Reaction energy: 31.4 ± 0.6 kcal/mol

Reactant: CSC(S)=C=CC(=O)O
Product: C#CC(S)SC.O=C=O
Barrier: 49.9 ± 0.6 kcal/mol
Reaction energy: 2.1 ± 0.6 kcal/mol

Reactant: CSC(S)=C=CC(=O)O
Product: C/C(=C\C(=O)O)C(=S)S
Barrier: 66.1 ± 0.6 kcal/mol
Reaction energy: -22.6 ± 0.6 kcal/mol

Reactant: CSC(S)=C=CC(=O)O
Product: C=C=C(S)SC.O=C=O
Barrier: 68.1 ± 0.7 kcal/mol
Reaction energy: -3.5 ± 0.6 kcal/mol

Reactant: COC/C(C)=C\NO
Product: C=C(C)/C=N/O.CO
Barrier: 39.3 ± 0.6 kcal/mol
Reaction energy: -1.6 ± 0.6 kcal/mol

Reactant: COC/C(C)=C\NO
Product: CO/C=C(\C)C=N.O
Barrier: 42.3 ± 2.1 kcal/mol
Reaction energy: -32.8 ± 0.6 kcal/mol

Reactant: COC/C(C)=C\NO
Product: CO/C=C(C)/C=N/O.[H][H]
Barrier: 53.0 ± 0.6 kcal/mol
Reaction energy: 18.3 ± 0.6 kcal/mol

Reactant: COC/C(C)=C\NO
Product: C=C(C)CNO.C=O
Barrier: 53.5 ± 0.6 kcal/mol
Reaction energy: 11.0 ± 0.6 kcal/mol

Reactant: COC/C(C)=C\NO
Product: COCC(C)=C=N.O
Barrier: 71.1 ± 0.6 kcal/mol
Reaction energy: -18.3 ± 0.6 kcal/mol

Reactant: C[C@H](N)[C@@H](CO)[C@H](C)NO
Product: CC(=N)[C@H](CO)[C@H](C)N.O
Barrier: 63.3 ± 0.7 kcal/mol
Reaction energy: -29.0 ± 0.7 kcal/mol

Reactant: C[C@H](N)[C@@H](CO)[C@H](C)NO
Product: C=C[C@@H](CO)[C@H](C)NO.N
Barrier: 81.4 ± 0.7 kcal/mol
Reaction energy: 21.5 ± 0.7 kcal/mol

Reactant: C[C@H](N)[C@@H](CO)[C@H](C)NO
Product: C.C[C@H](N)[C@H](/C=N/O)CO
Barrier: 94.4 ± 2.1 kcal/mol
Reaction energy: 11.3 ± 0.7 kcal/mol

Reactant: C[C@H](N)[C@@H](CO)[C@H](C)NO
Product: C=O.C[C@@H](C[C@H](C)N)NO
Barrier: 100.4 ± 0.7 kcal/mol
Reaction energy: 21.2 ± 0.7 kcal/mol

Reactant: C[C@H](N)[C@@H](CO)[C@H](C)NO
Product: CC(CCO)NO.CC=N
Barrier: 107.1 ± 0.7 kcal/mol
Reaction energy: 19.6 ± 0.7 kcal/mol

Reactant: C/N=C(\C)OCC(C)(N)F
Product: C/N=C(\C)OCC(C)=N.F
Barrier: 43.9 ± 0.7 kcal/mol
Reaction energy: 15.2 ± 0.7 kcal/mol

Reactant: C/N=C(\C)OCC(C)(N)F
Product: C.C/N=C(\C)OCC(=N)F
Barrier: 107.8 ± 0.7 kcal/mol
Reaction energy: 17.8 ± 0.7 kcal/mol

Reactant: FC12CC1=N2.NC(=O)C(O)=S
Product: NC(=O)[C@H](O)SN1C2=C[C@]21F
Barrier: 43.5 ± 0.8 kcal/mol
Reaction energy: 24.0 ± 0.8 kcal/mol

Reactant: COC1=CSC1.O=C1ON2CC12
Product: O=C=CCN(O)COC1=CSC1
Barrier: 90.5 ± 0.9 kcal/mol
Reaction energy: -17.8 ± 0.9 kcal/mol

Reactant: O=C=C(Br)ONCCl
Product: N=CCl.O=CC(=O)Br
Barrier: 15.7 ± 0.6 kcal/mol
Reaction energy: -48.2 ± 0.6 kcal/mol

Reactant: O=C=C(Br)ONCCl
Product: C=N.O=C(Cl)C(=O)Br
Barrier: 24.1 ± 2.1 kcal/mol
Reaction energy: -47.2 ± 0.6 kcal/mol

Reactant: O=C=C(Br)ONCCl
Product: C=NOC(Br)=C=O.Cl
Barrier: 37.8 ± 0.6 kcal/mol
Reaction energy: 8.8 ± 0.6 kcal/mol